Ring closure (ring of 4): 12 computed examples (gas phase, electronic energies; closed-shell steps only)

(reaction energy; kcal/mol)
- C=NC(C)C(=C)N(C)C=S → C=N[C@H](C)C1=[N+](C)[C@@H]([S-])C1: +28.9 ± 0.7
- C=CC=[SH+] → C1=C[SH+]C1: +10.7 ± 0.3
- CC(=O)/[N+](C)=C\C(C)(C)C → CC1=[N+](C)C(C(C)(C)C)O1: +0.9 ± 0.7
- C=C([O-])C(N)=O → NC1=C([O-])CO1: +56.4 ± 0.4
- C/C=C(/C=C=O)OC → COC1=CC(=O)C1C: -7.1 ± 0.3
- C=CC1=CC(=O)N1C → CN1C(=O)C2CC=C21: +30.0 ± 0.6
- C=C/C(C)=C/CCS → CC1=CCC1CCS: +8.7 ± 0.6
- CCC(Cl)=C=C=C(C)Cl → CC[C@]1(Cl)C#C[C@]1(C)Cl: +70.3 ± 0.7
- C=C(F)C(=C)C(=C)Br → C=C(Br)C1=C(F)CC1: +4.7 ± 0.6
- C=CC(N)=C=CC → C/C=C1\CC=C1N: -7.5 ± 0.5
- N=C=C=C(C#CCl)N=O → N=C=C1ON=C1C#CCl: -9.7 ± 0.6
- FC(=C=CCCl)C=S → FC1=CS/C1=C\CCl: -12.4 ± 0.6